Calculated relative energies of isomers, kJ/mol (electronic energies, gas phase; best shapes found; machine-learned potential, ±2 kJ/mol)

| isomer | energy |
|---|---|
| CP(C)C(Cl)CC(=O)O | 0 |
| CP(C)C(CCl)C(=O)O | 6 |
| CP1CC(O)(O)CC1Cl | 38 |
| CP(C)C(Cl)C=C(O)O | 98 |

---

| isomer | energy |
|---|---|
| C#CCC(Cl)CCC#N | 0 |
| N=C1C=C=CC(Cl)CC1 | 45 |
| C#CCC(Cl)CC=C=N | 111 |

---

| isomer | energy |
|---|---|
| C#CCC(C)Cl | 0 |
| C#CCCCCl | 8 |
| C#CC(C)CCl | 8 |
| CC1C/C1=C/Cl | 27 |
| C=C1CC1(C)Cl | 29 |

---

| isomer | energy |
|---|---|
| C=NC(=C)SON=O | 0 |
| O=NOSC1=NCC1 | 5 |
| O=NON1CCC1=S | 37 |